Isomers by computed energy, kcal/mol (gas phase, no zero-point energy; best shapes found; from a machine-learned potential, ±0.5 kcal/mol)

C[C@@H](F)C[C@@H]([SiH3])C#N  0
C[C@@H](F)C[C@H]([SiH3])C#N  1
CC(F)CC([SiH3])=C=N  21

C#C[C@@H]1C[C@]1(C=C)OC(=O)O  0
C#CCCC#CCOC(=O)O  5
C#CCCC(=C=C)OC(=O)O  7

Fc1ccncc1  0
FC1=C=CN=CC1  75
C=C/N=C\C#CF  84
FC1CC#CC=N1  86

CO[C@@H]1C(=O)NC(=O)[C@H]1CCl  0
CO[C@@H]1C(=O)N=C(O)[C@H]1CCl  17
CO[C@@H]1C(O)=NC(=O)[C@H]1CCl  18
COC(=C=O)C(CCl)C(N)=O  41